Loss of methane: 6 computed examples (gas phase, electronic energies; products apart; closed-shell steps only; from a machine-learned potential, ±0.03 eV)

(reaction energy; eV)
C=C(F)O[C@@H](CC)[Si@@H](C)O | C.C=C(F)OC(CC)[SiH]=O | +1.85
CC1CCN=C1N(C)C | C.CN(C)C1=CCC=N1 | +0.96
CCNCC(C)(O)P(C)NC | C.CCNCC(=O)P(C)NC | +0.40
C=C(CCC)C(C)(O)CC | C.C=C(CCC)C(=O)CC | +0.15
C[C@@H]1[C@H](F)CC[C@]1(C)O | C.C[C@H]1C(=O)CC[C@H]1F | +0.33
C/C(N)=N/C1(C)CCOC1 | C.CC1(N=C=N)CCOC1 | +0.78